Computed reactions, easiest found (gas phase, no zero-point energy; reactants and products apart; closed-shell steps only; from a machine-learned potential)

Reactant: CC(C)=CCC(C)Cl
Product: C/C=C/C=C(C)C.Cl
Barrier: 54.9 ± 0.6 kcal/mol
Reaction energy: 15.4 ± 0.6 kcal/mol

Reactant: CC(C)=CCC(C)Cl
Product: C/C=C\C=C(C)C.Cl
Barrier: 55.1 ± 0.6 kcal/mol
Reaction energy: 16.6 ± 0.6 kcal/mol

Reactant: CC(C)=CCC(C)Cl
Product: C=CCC=C(C)C.Cl
Barrier: 55.5 ± 0.6 kcal/mol
Reaction energy: 22.5 ± 0.6 kcal/mol

Reactant: CC(C)=CCC(C)Cl
Product: CC1(C)CCC(Cl)C1
Barrier: 105.0 ± 0.6 kcal/mol
Reaction energy: -13.4 ± 0.6 kcal/mol

Reactant: C#CN1C[C@H](F)N[C@@]1(C)N
Product: C=C=NCC(F)NC(C)=N
Barrier: 35.2 ± 0.7 kcal/mol
Reaction energy: -8.5 ± 0.7 kcal/mol

Reactant: C#CN1C[C@H](F)N[C@@]1(C)N
Product: C#CN1CC=NC1(C)N.F
Barrier: 42.8 ± 0.7 kcal/mol
Reaction energy: 12.8 ± 0.7 kcal/mol

Reactant: C#CN1C[C@H](F)N[C@@]1(C)N
Product: C#CN(CC(N)F)C(C)=N
Barrier: 60.5 ± 0.7 kcal/mol
Reaction energy: 2.9 ± 0.7 kcal/mol

Reactant: C#CN1C[C@H](F)N[C@@]1(C)N
Product: C#CN1CC(F)NC1=C.N
Barrier: 69.1 ± 0.7 kcal/mol
Reaction energy: 17.0 ± 0.7 kcal/mol

Reactant: C#[N+][O-].SC1C=CCC1
Product: S[C@H]1CC[C@@H]2ON=C[C@H]12
Barrier: 11.4 ± 0.7 kcal/mol
Reaction energy: -47.5 ± 0.6 kcal/mol

Reactant: C#[N+][O-].SC1C=CCC1
Product: O/N=C\SC1C=CCC1
Barrier: 16.3 ± 0.6 kcal/mol
Reaction energy: -33.4 ± 0.6 kcal/mol

Reactant: C#[N+][O-].SC1C=CCC1
Product: [O-]/N=C\[SH+]C1C=CCC1
Barrier: 18.9 ± 0.6 kcal/mol
Reaction energy: 9.0 ± 0.6 kcal/mol

Reactant: C#[N+][O-].SC1C=CCC1
Product: O/N=C\C1(S)C=CCC1
Barrier: 49.0 ± 0.7 kcal/mol
Reaction energy: -31.6 ± 0.6 kcal/mol

Reactant: C=COC(=S)Cl.COC1=C2SC12
Product: COC1=CS[C@]12C[C@H]2OC(=S)Cl
Barrier: 1.9 ± 0.8 kcal/mol
Reaction energy: -68.3 ± 0.8 kcal/mol

Reactant: C=CC1C=CCC1.CNC
Product: CNCCCC1C=CCC1
Barrier: 93.0 ± 0.7 kcal/mol
Reaction energy: -24.7 ± 0.7 kcal/mol

Reactant: C1=CCCC1.[SiH4]
Product: [SiH3]C1CCCC1
Barrier: 51.6 ± 0.4 kcal/mol
Reaction energy: -27.1 ± 0.4 kcal/mol

Reactant: C1=CCCC1.[SiH4]
Product: [H][H].[SiH3]C1=CCCC1
Barrier: 74.1 ± 0.4 kcal/mol
Reaction energy: 3.1 ± 0.4 kcal/mol

Reactant: C1=CCCC1.[SiH4]
Product: [H][H].[SiH3]C1C=CCC1
Barrier: 78.6 ± 0.5 kcal/mol
Reaction energy: 5.8 ± 0.4 kcal/mol

Reactant: C1=CCCC1.[SiH4]
Product: [H][H].[SiH3]C1CC=CC1
Barrier: 81.2 ± 0.4 kcal/mol
Reaction energy: 6.5 ± 0.4 kcal/mol

Reactant: NC1(CF)CO1.O/C(F)=C\F
Product: F.O/C(F)=C\NC1(CF)CO1
Barrier: 56.7 ± 0.8 kcal/mol
Reaction energy: -13.8 ± 0.8 kcal/mol

Reactant: CC(CCN)NCCl
Product: C=NC(C)CCN.Cl
Barrier: 28.0 ± 0.6 kcal/mol
Reaction energy: 19.1 ± 0.6 kcal/mol

Reactant: CC(CCN)NCCl
Product: C=CC(C)NCCl.N
Barrier: 77.2 ± 0.6 kcal/mol
Reaction energy: 15.8 ± 0.6 kcal/mol

Reactant: CC(CCN)NCCl
Product: C=CCCN.NCCl
Barrier: 87.3 ± 0.6 kcal/mol
Reaction energy: 22.4 ± 0.6 kcal/mol

Reactant: C#CCC1C=CCC1.NN
Product: C=C(CC1C=CCC1)NN
Barrier: 69.0 ± 0.8 kcal/mol
Reaction energy: -36.6 ± 0.7 kcal/mol

Reactant: N#C/C=C/c1ccc([N+](=O)[O-])cc1.[CH2-][S+](C)C
Product: C[S+](C)CON([O-])c1ccc(/C=C/C#N)cc1
Barrier: 21.3 ± 1.3 kcal/mol
Reaction energy: -9.1 ± 1.2 kcal/mol

Reactant: OCC1=CC1S
Product: C=C(C=S)CO
Barrier: 42.6 ± 0.4 kcal/mol
Reaction energy: -36.1 ± 0.4 kcal/mol

Reactant: OCC1=CC1S
Product: OC/C=C\C=S
Barrier: 55.7 ± 0.4 kcal/mol
Reaction energy: -32.8 ± 0.4 kcal/mol

Reactant: OCC1=CC1S
Product: OC=C1C=C1.S
Barrier: 56.2 ± 0.4 kcal/mol
Reaction energy: 28.7 ± 0.4 kcal/mol

Reactant: C/C=C/C(S)=C\C(=C=O)N=O
Product: CC1C=C(S)C=C(N=O)C1=O
Barrier: 12.7 ± 0.8 kcal/mol
Reaction energy: -16.5 ± 2.1 kcal/mol

Reactant: C/C=C/C(S)=C\C(=C=O)N=O
Product: CC=C=C(S)/C=C(\C=O)N=O
Barrier: 41.9 ± 0.8 kcal/mol
Reaction energy: 22.9 ± 0.8 kcal/mol

Reactant: C/C=C/C(S)=C\C(=C=O)N=O
Product: C/C=C/C(=S)CC(=C=O)N=O
Barrier: 50.3 ± 0.8 kcal/mol
Reaction energy: -1.5 ± 0.8 kcal/mol